Computed reactions and their energies (gas phase, electronic energies; relative to separate molecules; ±0.8 kcal/mol)

**C=CC(O)Cl.CNNC(C)=S**
* C=C[C@H](Cl)O[C@@](C)(S)NNC, reaction energy +6 kcal/mol
* C=C(NNC)SCCC(O)Cl, reaction energy -5 kcal/mol
* C=C(NNC)S[C@H](C)[C@H](O)Cl, reaction energy -9 kcal/mol
* CN/N=C(/C)SCCC(O)Cl, reaction energy -19 kcal/mol

* * *

**[BH3-][N+](=C)CC#CC**
* BN(C)CC#CC, reaction energy -29 kcal/mol
* [BH3-][N+]1=CC=C(C)C1, reaction energy -41 kcal/mol